Lowest calculated barriers found (electronic energies, gas phase; reactants and products apart; closed-shell steps only; from a machine-learned potential, ±0.6 kcal/mol)

**CO[C@H]1C[C@@H](Cl)C(=S)O1**

| product | barrier (kcal/mol) | reaction energy (kcal/mol) | kind |
|---|---|---|---|
| CO/C=C\C(Cl)C(O)=S | 58.5 | 12.4 |  |
| COC1C=CC(=S)O1.Cl | 60.7 | 12.4 | loss of hydrogen chloride |
| COC1CC(Cl)=C(S)O1 | 66.6 | 10.8 | [1,3] hydrogen shift |
| COC(=O)CC(Cl)C=S | 70.0 | -5.7 |  |
| S[C@@]12CO[C@@H](C[C@H]1Cl)O2 | 73.5 | -0.8 |  |
| COC(O)CC(Cl)=C=S | 80.4 | 25.5 |  |
| CO[C@@H]1OC(=S)C[C@@H]1Cl | 84.8 | -1.1 |  |
| C=O.S=C1OCCC1Cl | 90.1 | 16.5 | loss of formaldehyde |


**CC1=CCC[C@H](C)C[C@H]1[SiH3]**

| product | barrier (kcal/mol) | reaction energy (kcal/mol) | kind |
|---|---|---|---|
| C=C(C)CCC/C(C)=C/[SiH3] | 66.7 | 15.9 |  |


**ClC1=NNN1Cl.N#CN1C=CO1**

| product | barrier (kcal/mol) | reaction energy (kcal/mol) | kind |
|---|---|---|---|
| N#CN1C[C@H]([C@]2(Cl)N=NN2Cl)O1 | 29.4 | -34.4 | addition |
| N=C(N1C=CO1)C1(Cl)N=NN1Cl | 35.3 | -23.5 | addition |